Easiest reactions found, calculated (electronic energies, gas phase; products apart; closed-shell steps only; ±0.6 kcal/mol)

Reactions of CCC(F)(F)CNN

| product | barrier (kcal/mol) | reaction energy (kcal/mol) | kind |
|---|---|---|---|
| CCC(F)(F)C=N.N | 62 | -9 | loss of ammonia |
| CC/C(F)=C\NN.F | 65 | 23 | loss of hydrogen fluoride |
| C/C=C(\F)CNN.F | 67 | 22 | loss of hydrogen fluoride |
| CC/C(F)=C/NN.F | 68 | 20 | loss of hydrogen fluoride |
| C=C(F)CNN.CF | 118 | 37 | loss of fluoromethane |

* * *

Reactions of C=C(C)N(O)CSC

| product | barrier (kcal/mol) | reaction energy (kcal/mol) | kind |
|---|---|---|---|
| CSC[N+]([O-])=C(C)C | 32 | -6 | [1,4] hydrogen shift |
| CSC/N=C(/C)CO | 58 | -31 | [1,3] shift of a group |
| C=C(C)/N=C/SC.O | 62 | -31 | loss of water |
| C=C(C)/N=C\SC.O | 64 | -28 | loss of water |
| CSCN1OC1(C)C | 66 | 3 |  |
| C=C(C)[NH+]([O-])CSC | 79 | 19 |  |
| C=CC.C=NO.C=S | 84 | 39 |  |